Calculated start, saddle point and product (gas phase, no zero-point energy; from a machine-learned potential, ±0.7 kcal/mol)

C=CC(O)C(=N)C#CC → CC(=C=C=N)C/C=C\O ([3,3] sigmatropic shift)

Reactant (Å):
C -0.8 -1.6 1.9
C -0.6 -1.8 0.6
C -1.2 -1.0 -0.4
O -2.0 0.1 0.1
C -0.1 -0.4 -1.4
N 0.2 -1.0 -2.5
C 0.6 0.7 -0.9
C 1.2 1.6 -0.4
C 1.9 2.8 0.2
H -0.3 -2.3 2.7
H -1.4 -0.8 2.3
H 0.0 -2.6 0.3
H -1.9 -1.6 -1.0
H -1.4 0.8 0.4
H -0.4 -1.7 -2.7
H 2.9 2.5 0.5
H 2.0 3.6 -0.5
H 1.3 3.2 1.0

Transition state (Å), 38 kcal/mol above it:
C 0.0 -0.3 1.3
C -0.4 -1.4 0.5
C -1.2 -1.0 -0.6
O -2.3 -0.1 -0.4
C -0.2 -0.2 -1.7
N -0.2 -0.5 -2.9
C 0.5 0.8 -1.0
C 0.8 0.8 0.3
C 1.7 1.7 1.1
H 0.7 -0.6 2.1
H -0.8 0.3 1.7
H 0.2 -2.3 0.4
H -1.6 -1.9 -1.2
H -1.9 0.7 -0.2
H -0.8 -1.3 -3.1
H 2.6 1.1 1.5
H 2.1 2.5 0.5
H 1.2 2.1 2.0

Product (Å), at 3 kcal/mol:
C 0.1 -0.4 1.3
C -0.5 -1.6 0.6
C -1.6 -1.5 -0.1
O -2.4 -0.4 -0.3
C 0.3 0.4 -2.2
N 0.2 0.4 -3.4
C 0.6 0.6 -1.0
C 0.8 0.7 0.3
C 1.5 1.8 1.0
H 0.9 -0.7 2.0
H -0.6 0.2 1.9
H -0.0 -2.5 0.8
H -2.1 -2.4 -0.4
H -1.8 0.4 -0.2
H -0.4 -0.4 -3.7
H 2.4 1.3 1.6
H 1.9 2.5 0.3
H 0.9 2.3 1.8

Changing bonds at start, saddle and product (Å; atoms numbered as listed): C3–C5 1.53, 1.66, 3.50; C1–C8 4.42, 1.79, 1.52


C/C=N/C1(C)SCONC1=O → C/C=N/C1(C)SCON=C1O ([1,3] hydrogen shift)

Reactant (Å):
C -1.8 -1.3 -2.0
C -0.8 -0.8 -1.1
N -1.1 -0.4 0.1
C -0.1 0.0 1.0
C -0.2 -0.8 2.3
S -0.3 1.8 1.5
C 0.3 2.5 -0.0
O 1.7 2.2 -0.1
N 1.9 0.8 -0.3
C 1.4 -0.1 0.5
O 2.0 -1.2 0.6
H -2.8 -1.2 -1.6
H -1.8 -0.7 -2.9
H -1.7 -2.3 -2.3
H 0.3 -1.0 -1.4
H -1.2 -0.7 2.7
H 0.5 -0.5 3.1
H -0.1 -1.8 2.1
H 0.2 3.5 0.0
H -0.2 2.1 -0.9
H 2.9 0.7 -0.5

Transition state (Å), 40 kcal/mol above it:
C -1.9 -1.3 -2.0
C -0.8 -0.8 -1.1
N -1.1 -0.4 0.1
C -0.1 0.1 1.0
C -0.2 -0.8 2.3
S -0.4 1.8 1.4
C 0.3 2.5 -0.1
O 1.7 2.3 -0.2
N 2.0 0.9 -0.1
C 1.3 -0.0 0.4
O 2.0 -1.1 0.3
H -2.9 -1.2 -1.5
H -1.9 -0.7 -2.9
H -1.7 -2.3 -2.3
H 0.2 -0.8 -1.4
H -1.2 -0.7 2.7
H 0.6 -0.4 3.0
H 0.0 -1.8 2.1
H 0.2 3.5 -0.1
H -0.1 2.0 -0.9
H 2.8 -0.1 -0.2

Product (Å), at 4 kcal/mol:
C -1.9 -1.2 -2.0
C -0.8 -0.7 -1.1
N -1.1 -0.4 0.1
C -0.0 0.1 1.0
C -0.1 -0.7 2.3
S -0.4 1.8 1.4
C 0.3 2.5 -0.1
O 1.7 2.3 -0.1
N 2.1 1.0 -0.1
C 1.4 0.1 0.4
O 1.9 -1.2 0.4
H -2.8 -1.2 -1.5
H -2.0 -0.5 -2.9
H -1.6 -2.1 -2.4
H 0.2 -0.5 -1.5
H -1.1 -0.6 2.7
H 0.7 -0.4 3.0
H 0.1 -1.8 2.1
H 0.1 3.5 -0.1
H -0.2 2.0 -0.9
H 2.8 -1.1 0.0

Bond lengths, start to saddle to product (Å; atoms in order): N9–H21 1.01, 1.29, 2.18; O11–H21 2.38, 1.37, 0.97